[R]C=C=O with water (addition): computed barriers against R (gas phase, electronic energies; relative to separate molecules; lowest routes found)

R = acetoxy: CC(=O)OC=C=O.O → CC(=O)OCC(=O)O

barrier, kJ/mol
O.O=C=CF → O=C(O)CF: 135 ± 2
COC=C=O.O → COCC(=O)O: 141 ± 1
O.O=C=CBr → O=C(O)CBr: 154 ± 2
C#CC=C=O.O → C#CCC(=O)O: 168 ± 1
O.O=C=CCF → O=C(O)CCF: 169 ± 2
Nc1ccc(C=C=O)cc1.O → Nc1ccc(CC(=O)O)cc1: 169 ± 3
COc1ccc(C=C=O)cc1.O → COc1ccc(CC(=O)O)cc1: 170 ± 2
O.O=C=CC1CO1 → O=C(O)CC1CO1: 170 ± 1
O.O=C=Cc1ccccc1 → O=C(O)Cc1ccccc1: 171 ± 2
C=C=O.O → CC(=O)O: 173 ± 1
O.O=C=CCCO → O=C(O)CCCO: 174 ± 1
C=CC=C=O.O → C=CCC(=O)O: 174 ± 1
O.O=C=CC(=O)O → O=C(O)CC(=O)O: 178 ± 1
O.O=C=C[SiH3] → O=C(O)C[SiH3]: 184 ± 1
CC(=O)OC=C=O.O → CC(=O)OCC(=O)O: 185 ± 2
O.O=C=CB(O)O → O=C(O)CB(O)O: 188 ± 2